Calculated barriers (electronic energies, gas phase; relative to separate molecules; closed-shell steps only)

O[C@:2]12C(F)=C([CH3:1])CN[C@@]1(F)[CH2:3]2 → O[C:2]1=C(F)C(=[CH2:1])CNC1(F)[CH3:3] (rearrangement): broken C1-H4, C2-C3; formed C3-H4; Ea = 260 ± 9 kJ/mol

CC1=C(F)[C@]2(O)C[C@:1]2([F:2])[NH:3]C1 → CC1=C(F)C2(O)C[C:1]2=[N:3]C1.[FH:2] (loss of hydrogen fluoride): broken C1-F2, N3-H4; formed F2-H4; Ea = 261 ± 3 kJ/mol

CC1=C(F)[C@]2(O)[CH2:1][C@:2]2([F:3])NC1 → CC1=C(F)C2(O)[CH:1]=[C:2]2NC1.[FH:3] (loss of hydrogen fluoride): broken C1-H4, C2-F3; formed F3-H4; Ea = 344 ± 3 kJ/mol

CC1=C(F)[C@:1]2(O)C[C@:2]2(F)[NH:3]C1 → CC1=C(F)[CH:1](O)C[C:2](F)=[N:3]C1 (rearrangement): broken C1-C2, N3-H4; formed C1-H4; Ea = 366 ± 3 kJ/mol

F[CH:3](Cl)Br.NC(=[S:1])[C:2](=O)F → [NH2+]=C([SH:1])[C@:2]([O-])(F)[C@@:3](F)(Cl)Br (addition): broken C3-H4; formed S1-H4, C2-C3; Ea = 252 ± 3 kJ/mol

F[CH:3](Cl)Br.NC(=S)[C:1](=O)[F:2] → NC(=S)[C:1](=O)[C:3](F)(Cl)Br.[FH:2] (exchange): broken C1-F2, C3-H4; formed C1-C3, F2-H4; Ea = 312 ± 3 kJ/mol